Computed reactions and their energies (gas phase, electronic energies; relative to the pair in contact; products in contact; closed-shell steps only; machine-learned potential, ±4 kJ/mol)

Reactions of C=[N+]([O-])[O-].CSC(=O)Cc1ccncc1

| product | reaction energy (kJ/mol) |
|---|---|
| C=[N+]([O-])OC.O=C([S-])Cc1ccncc1 | -1 |